Retro-[2+2] cycloaddition, calculated reaction energy and barrier (electronic energies, gas phase; products apart; closed-shell steps only; machine-learned potential)

reaction energy, barrier in kcal/mol
FC(F)(F)OC1CCO1>>C=C.O=COC(F)(F)F  1.4 ± 0.6  59.1 ± 0.7
COC(=O)C1CCO1>>C=C.COC(=O)C=O  10.7 ± 0.3  66.7 ± 0.3
OCCC1CCO1>>C=C.O=CCCO  6.5 ± 0.3  66.8 ± 0.3
C[Si](C)(C)C1CCO1>>C=C[Si](C)(C)C.C=O  6.4 ± 0.6  58.9 ± 0.6
CS(=O)(=O)C1CCO1>>C=C.CS(=O)(=O)C=O  15.2 ± 0.6  61.3 ± 0.6
SC1CCO1>>C=C.O=CS  1.0 ± 0.4  60.5 ± 0.4